Computed reactions, easiest found (electronic energies, gas phase; products apart, ions in contact; closed-shell steps only)

Reactions of CC(C)(NO)NOC=O
1. CC1(C)NOC(O)N1O; ΔE = 10.2 ± 0.6 kcal/mol   barrier 51.2 ± 0.6 kcal/mol
2. CC1(C)NN1O.O=CO; ΔE = 5.4 ± 0.6 kcal/mol   barrier 53.1 ± 0.7 kcal/mol
3. CN/C(C)=N/O.O=CO; ΔE = -26.3 ± 0.7 kcal/mol   barrier 57.1 ± 0.6 kcal/mol
4. CC(C)=[NH+]OC=O.[NH-]O; ΔE = 74.6 ± 2.1 kcal/mol   barrier 77.2 ± 2.1 kcal/mol
5. CNC(C)(O)NOC=O; ΔE = -28.0 ± 0.6 kcal/mol   barrier 85.1 ± 0.6 kcal/mol